Computed reactant, transition state and product (gas phase, electronic energies; machine-learned potential, ±0.7 kcal/mol)

C=CC(Cl)=C=C(C)C → CC(C)=C1CC=C1Cl (ring closure (ring of 4))

Reactant (Å):
C 2.212 0.722 -1.608
C 1.103 1.427 -1.839
C -0.220 1.072 -1.309
Cl -1.565 1.787 -2.179
C -0.464 0.297 -0.283
C -0.686 -0.463 0.760
C -0.806 0.114 2.144
C -0.839 -1.954 0.635
H 3.161 1.045 -2.006
H 2.189 -0.186 -1.020
H 1.134 2.318 -2.449
H -0.654 1.190 2.143
H -0.073 -0.347 2.806
H -1.794 -0.102 2.553
H -0.086 -2.458 1.243
H -0.737 -2.282 -0.395
H -1.817 -2.260 1.007

Transition state (Å), 33.8 kcal/mol above it:
C 1.510 0.175 -1.767
C 0.918 1.452 -1.871
C -0.303 1.328 -1.230
Cl -1.730 2.278 -1.462
C -0.205 0.201 -0.440
C -0.435 -0.424 0.701
C -1.039 0.306 1.871
C -0.076 -1.864 0.918
H 2.578 0.047 -1.619
H 0.990 -0.676 -2.179
H 1.386 2.361 -2.218
H -1.287 1.334 1.619
H -0.344 0.308 2.714
H -1.947 -0.200 2.202
H 0.629 -1.958 1.748
H 0.373 -2.302 0.030
H -0.963 -2.442 1.182

Product (Å), at -7.9 kcal/mol:
C 1.152 0.052 -1.515
C 0.735 1.421 -2.040
C -0.145 1.601 -1.037
Cl -1.217 2.882 -0.663
C 0.133 0.312 -0.394
C -0.277 -0.383 0.669
C -1.314 0.121 1.625
C 0.297 -1.735 0.967
H 2.187 -0.023 -1.182
H 0.904 -0.786 -2.165
H 1.032 2.015 -2.888
H -1.679 1.108 1.357
H -0.902 0.165 2.636
H -2.162 -0.566 1.659
H 0.766 -1.742 1.953
H 1.039 -2.034 0.231
H -0.494 -2.487 0.988

Bond lengths, start to saddle to product (Å; atoms in order): C1–C5 3.02, 2.17, 1.54


CC(=O)CC([O-])C(=O)C[SiH3] → CC(=O)CC(O)/C([O-])=C/[SiH3] ([1,4] hydrogen shift)

Reactant (Å):
C -0.239 1.698 0.256
C 0.209 0.348 0.775
O 1.350 0.190 1.188
C -0.872 -0.733 0.825
O -1.941 -0.267 1.472
Si 0.815 3.065 0.950
C -1.209 -1.164 -0.665
C -0.008 -1.482 -1.492
C 0.865 -2.615 -1.006
O 0.322 -0.826 -2.469
H -1.300 1.806 0.486
H -0.133 1.675 -0.835
H -0.370 -1.609 1.295
H 0.952 2.980 2.417
H 0.192 4.381 0.648
H 2.167 3.110 0.353
H -1.852 -2.039 -0.559
H -1.773 -0.354 -1.126
H 1.369 -2.282 -0.097
H 1.603 -2.869 -1.764
H 0.264 -3.486 -0.745

Transition state (Å), 10.9 kcal/mol above it:
C -0.328 1.811 0.488
C 0.290 0.474 0.506
O 1.468 0.186 0.689
C -0.833 -0.594 0.473
O -1.979 0.010 0.930
Si 0.650 3.171 1.214
C -1.017 -1.127 -0.970
C 0.181 -1.772 -1.617
C 0.984 -2.734 -0.779
O 0.494 -1.540 -2.770
H -1.414 1.223 0.968
H -0.761 2.041 -0.488
H -0.484 -1.425 1.108
H 1.015 2.899 2.626
H -0.135 4.436 1.219
H 1.924 3.517 0.525
H -1.811 -1.878 -0.917
H -1.369 -0.319 -1.611
H 1.529 -2.152 -0.034
H 1.678 -3.281 -1.413
H 0.329 -3.420 -0.242

Product (Å), at -12.5 kcal/mol:
C -0.380 1.853 0.655
C 0.062 0.536 0.633
O 1.255 0.161 0.827
C -0.940 -0.595 0.367
O -2.292 -0.236 0.651
Si 0.868 3.117 1.015
C -0.907 -1.049 -1.089
C 0.369 -1.696 -1.582
C 1.116 -2.596 -0.638
O 0.743 -1.528 -2.728
H -2.221 0.566 1.182
H -1.386 2.104 0.337
H -0.646 -1.421 1.021
H 1.513 3.002 2.351
H 0.229 4.469 1.009
H 1.996 3.225 0.050
H -1.696 -1.798 -1.220
H -1.138 -0.207 -1.739
H 1.544 -1.959 0.140
H 1.890 -3.131 -1.180
H 0.431 -3.296 -0.158

Bond lengths, start to saddle to product (Å; atoms in order): C1–H11 1.09, 1.32, 2.31; O5–H11 2.38, 1.34, 0.96


CC(=O)C([O-])c1ccc(F)cc1 → C=C([O-])C(O)c1ccc(F)cc1 ([1,4] hydrogen shift)

Reactant (Å):
C -2.696 0.353 0.753
C -1.449 0.836 1.449
O -1.344 1.983 1.852
C -0.356 -0.236 1.632
O -0.864 -1.449 1.867
C 0.510 -0.152 0.350
C 1.129 1.019 -0.090
C 1.886 1.034 -1.258
C 2.014 -0.144 -1.971
F 2.754 -0.138 -3.114
C 1.418 -1.323 -1.568
C 0.661 -1.314 -0.397
H -3.104 -0.479 1.324
H -3.407 1.170 0.650
H -2.424 -0.051 -0.223
H 0.288 0.186 2.441
H 1.005 1.930 0.485
H 2.370 1.933 -1.616
H 1.548 -2.218 -2.162
H 0.158 -2.191 -0.005

Transition state (Å), 17.5 kcal/mol above it:
C -2.803 0.300 0.885
C -1.578 0.980 1.268
O -1.389 2.155 1.570
C -0.472 -0.098 1.486
O -1.113 -1.300 1.706
C 0.460 -0.113 0.285
C 1.193 1.021 -0.071
C 2.039 1.010 -1.177
C 2.141 -0.155 -1.915
F 2.970 -0.176 -2.993
C 1.431 -1.296 -1.595
C 0.586 -1.263 -0.487
H -2.279 -0.799 1.518
H -3.705 0.889 1.016
H -2.738 -0.161 -0.102
H 0.116 0.260 2.349
H 1.079 1.923 0.517
H 2.607 1.882 -1.469
H 1.543 -2.183 -2.202
H 0.004 -2.125 -0.187

Product (Å), at 0.0 kcal/mol:
C -2.831 0.559 0.810
C -1.591 0.971 1.256
O -1.199 2.136 1.562
C -0.513 -0.127 1.436
O -1.050 -1.430 1.639
C 0.431 -0.137 0.259
C 1.132 1.028 -0.069
C 1.982 1.060 -1.169
C 2.127 -0.085 -1.930
F 2.958 -0.058 -3.005
C 1.456 -1.253 -1.635
C 0.603 -1.270 -0.531
H -1.983 -1.260 1.814
H -3.618 1.289 0.681
H -2.982 -0.431 0.401
H 0.047 0.179 2.326
H 0.959 1.911 0.531
H 2.520 1.957 -1.442
H 1.594 -2.125 -2.259
H 0.055 -2.165 -0.277

Changing bonds at start, saddle and product (Å; atoms numbered as listed): C1–H13 1.09, 1.37, 2.24; O5–H13 2.50, 1.28, 0.97